Calculated reactions (electronic energies, gas phase; machine-learned potential)

C=C1C=N[CH2:1]SC1(C)/N=[N:2]/C → C=C1C=N[CH:1]=[S+]C1(C)[N-][NH:2]C ([1,5] hydrogen shift): broken C1–H3; formed N2–H3; ΔE = 99 ± 9 kJ/mol   barrier 120 ± 3 kJ/mol

C=C1C(C)(/[N:3]=[N:4]/C)S[CH2:2]N=[CH:1]1 → C=C1[C@@]2(C)S[CH:2]=N[C@@H:1]1[N:3]2[NH:4]C (rearrangement): broken C2–H5; formed C1–N3, N4–H5; ΔE = 58 ± 3 kJ/mol   barrier 156 ± 3 kJ/mol

C=C1C(C)(/[N:3]=[N:4]/C)S[CH2:2]N=[CH:1]1 → C=C1[C@@]2(C)S[CH:2]=N[C@@H:1]1[N:4](C)[NH:3]2 (rearrangement): broken C2–H5; formed C1–N4, N3–H5; ΔE = -18 ± 3 kJ/mol   barrier 159 ± 3 kJ/mol

C/N=N/[C:4]1(C)C(=[CH2:1])C=N[CH2:2][S:3]1 → C/N=N/[C:4](C)=C(\C=N/[CH:2]=[S:3])[CH3:1] (rearrangement): broken C2–H5, S3–C4; formed C1–H5; ΔE = 41 ± 3 kJ/mol   barrier 242 ± 3 kJ/mol

C/N=N/C1(C)S[CH2:2]N=CC1=[CH2:1] → C/N=N/C1(C)S[CH:2]=NC=C1[CH3:1] ([1,5] hydrogen shift): broken C2–H3; formed C1–H3; ΔE = -27 ± 3 kJ/mol   barrier 248 ± 3 kJ/mol